Isomers by computed energy, kJ/mol (electronic energies, gas phase; best shapes found; machine-learned potential, ±3 kJ/mol)

N#CCCCCC(=O)N=[N+]=[N-]  0
N#CCCCCc1nnno1  57
N#CCCCC/N=N\N=C=O  77

COC(=O)C/N=C/C(F)F  0
COC(=O)CNC=C(F)F  36
CO[C@@H]1C=N[C@H](C(F)F)O1  41
CO/C([O-])=C/[NH+]=C/C(F)F  61
CO/C(O)=C\N=C\C(F)F  82

C[C+]1CCC(CC(=O)O)C1  0
CC1CC[C+](CC(=O)O)C1  35
C[C@@H]1CC[CH+][C@@H](C(=O)O)C1  69
CC1(CC(=O)O)C[CH+]CC1  76

O=C=CC1=CSCC1(F)Cl  0
C=C1C(=C=O)SCC1(F)Cl  35
O=C1CC2=C1SCC2(F)Cl  54
O=C1C/C(=C(\Cl)CF)C1=S  88
O=C1C[C@@]2(F)[C@]3(Cl)CS[C@]123  142
OC1=CC2=C1SCC2(F)Cl  238